Isomers, calculated energies in kJ/mol (gas phase, no zero-point energy; best shapes found; machine-learned potential, ±2 kJ/mol)

CO[C@@H]1COC[C@@H]1F < CO[C@@H]1CO[C@]1(C)F < C=C(F)C(CO)OC
0, 10, 17

---

CCC/C=C(/[SiH3])CC < C=C(CC)C([SiH3])CC < CCC[SiH2]C1CCC1 < C=CCCC([SiH3])CC < CCC([SiH3])C1CCC1
0, 1, 2, 22, 29

---

N=C(O)OCCC=O < O=C1NOCCCO1 < NOC1CCOC1=O < O=C1NOC1CCO < O[C@@]12NO[C@@H]1CCO2
0, 105, 110, 188, 191

---

CC/C(C#N)=C(\C)N < C/C=C(\C=N)C(C)=N < CCC(=C=N)C(C)=N < CCC1(C(C)=N)C=N1
0, 92, 104, 183

---

C=N/C(=N/Br)C(=O)Br < O=C(Br)C1=NCN1Br < [O-]/C(Br)=C1/NC=[N+]1Br
0, 42, 126

---

C=C(C)C(C=O)C(=O)S < C=C(C)C(C=O)C(O)=S < C=C1C[C@@H](O)[C@@H]1C(O)=S < C=C(C)C1=C(O)SC1O < C=C1C[C@@](O)(S)[C@@H]1C=O
0, 5, 57, 59, 86